Loss of ammonia: 6 computed examples (electronic energies, gas phase; products apart; closed-shell steps only)

(barrier, reaction energy; kcal/mol)
C[C@@H](N)[C@@](N)(O)CS → CC(N)C(=O)CS.N: 38.7 ± 0.6, 11.7 ± 0.6
CSC(CN)OC(C)C → C=C(OC(C)C)SC.N: 68.7 ± 0.6, 13.5 ± 0.6
C[C@H]([C@H](C)N)[C@@H](S)Cl → C=C[C@@H](C)[C@@H](S)Cl.N: 71.2 ± 0.6, 16.7 ± 0.6
CC[C@@H]1C[C@H](N)O[C@H]1Cl → CC[C@@H]1C=CO[C@H]1Cl.N: 74.9 ± 0.6, 21.5 ± 0.6
C/C=C(/C#N)C(C)N → C=C/C(C#N)=C\C.N: 75.1 ± 0.6, 14.3 ± 0.6
C/C=C(/C#N)C(C)N → C=C/C(C#N)=C/C.N: 75.8 ± 2.1, 12.7 ± 0.6